Calculated relative energies of isomers, eV (electronic energies, gas phase; best shapes found; from a machine-learned potential)

| isomer | energy |
|---|---|
| C[SiH2]OP(=O)(O)O | 0.00 |
| COP(=O)(O)O[SiH3] | 1.08 ± 0.02 |
| O=P(O)(O)OC[SiH3] | 2.25 ± 0.02 |
| O[PH]1(O)OC[SiH2]O1 | 2.45 ± 0.02 |
| OP1(O)(O[SiH3])CO1 | 3.09 ± 0.02 |

---

| isomer | energy |
|---|---|
| C=C(CO)N(C=S)CC | 0.00 |
| CCN1CSC/C1=C/O | 0.04 ± 0.03 |
| CCN1CSC/C1=C\O | 0.15 ± 0.03 |
| C=C(COC=S)NCC | 0.22 ± 0.03 |

---

| isomer | energy |
|---|---|
| C/N=C(/C)C(C)OCF | 0.00 |
| C/N=C(/C)C(C)COF | 3.15 ± 0.03 |
| C=C(NC)C(C)COF | 3.22 ± 0.03 |

---

| isomer | energy |
|---|---|
| CC(C#[N+][S-])C=O | 0.00 |
| C/C=C/OC#[N+][S-] | 1.32 ± 0.09 |
| C[C@H]1[C@@H]2O[C@]12N=S | 2.69 ± 0.09 |

---

| isomer | energy |
|---|---|
| C=C(O)C(NC)ON | 0.00 |
| CN[C@H]1ON[C@@]1(C)O | 0.02 ± 0.02 |
| CN1[C@H](ON)[C@@]1(C)O | 0.59 ± 0.02 |

---

| isomer | energy |
|---|---|
| C=C[C@H]1N=C[C@]1(C)OC | 0.00 |
| C#C[C@H]1NC[C@]1(C)OC | 0.66 ± 0.03 |
| C=C1[C@H]2N1C[C@]2(C)OC | 0.98 ± 0.03 |
| C=C(CN1C=C1C)OC | 1.86 ± 0.03 |

---

| isomer | energy |
|---|---|
| CC[C@H]1CC=CC[C@H]1C | 0.00 |
| CC[C@H]1CC=C[C@H]1CC | 0.25 ± 0.02 |
| CC/C=C\C=C\CCC | 0.74 ± 0.02 |
| C/C=C\C=C/CCCC | 0.77 ± 0.02 |
| C=C/C=C/CCCCC | 0.81 ± 0.02 |
| C=C/C=C\CCCCC | 0.86 ± 0.02 |
| CC/C=C\[C@H]1C[C@@H]1CC | 1.20 ± 0.02 |

---

| isomer | energy |
|---|---|
| CS/C(=C/C(O)=P)C(C)=O | 0.00 |
| CSC(=C=C(O)P)C(C)=O | 0.94 ± 0.03 |
| CSC1=C(C(=O)P)C1(C)O | 1.47 ± 0.03 |

---

| isomer | energy |
|---|---|
| O=P(O)(O)OCC(F)(F)F | 0.00 |
| O=P(O)(O)OC(F)(F)CF | 0.24 ± 0.03 |
| O=P([O-])([OH2+])OCC(F)(F)F | 1.36 ± 0.03 |
| O=P([O-])(O)[OH+]CC(F)(F)F | 1.37 ± 0.03 |
| OP1(O)(O)OC1C(F)(F)F | 1.93 ± 0.03 |

---

| isomer | energy |
|---|---|
| CN[C@@H]1C=CC[C@H]1Br | 0.00 |
| CNC1C=C(Br)CC1 | 0.01 ± 0.02 |
| CN1[C@H]2[C@H](Br)CC[C@H]21 | 0.24 ± 0.02 |